Calculated reaction energies (electronic energies, gas phase; products apart; closed-shell steps only; from a machine-learned potential, ±0.8 kcal/mol)

Reactant: CC#CCC(Cl)Oc1ccccc1
Product: CC#C/C=C\Cl.O=C1C=CC=CC1
Reaction energy: 35 kcal/mol

Reactant: CC#CCC(Cl)Oc1ccccc1
Product: C=C=C(C)c1ccccc1.O=CCl
Reaction energy: 4 kcal/mol

---

Reactant: N#CCCC(Cl)c1ccncc1
Product: Cl.N#CC/C=C/c1ccncc1
Reaction energy: 17 kcal/mol

Reactant: N#CCCC(Cl)c1ccncc1
Product: C=C(Cl)c1ccncc1.C=C=N
Reaction energy: 50 kcal/mol

Reactant: N#CCCC(Cl)c1ccncc1
Product: Cl[C@H]1CC=C=N[C@]12C=CN=CC2
Reaction energy: 75 kcal/mol

Reactant: N#CCCC(Cl)c1ccncc1
Product: N#CCCC(Cl)c1c[c-][nH+]cc1
Reaction energy: 43 kcal/mol

Reactant: N#CCCC(Cl)c1ccncc1
Product: N#C[C@H]1C[C@@H](Cl)C2=CCN=C[C@H]21
Reaction energy: 20 kcal/mol

Reactant: N#CCCC(Cl)c1ccncc1
Product: N#C[C@H]1C[C@@H](Cl)C2=CCN=C[C@@H]21
Reaction energy: 20 kcal/mol

Reactant: N#CCCC(Cl)c1ccncc1
Product: C#N.C=CC(Cl)c1ccncc1
Reaction energy: 33 kcal/mol

---

Reactant: C#CC(Cl)CS
Product: C=C=CCl.C=S
Reaction energy: 28 kcal/mol

Reactant: C#CC(Cl)CS
Product: C#CC(S)CCl
Reaction energy: 0 kcal/mol

Reactant: C#CC(Cl)CS
Product: SCC=C=CCl
Reaction energy: 0 kcal/mol

Reactant: C#CC(Cl)CS
Product: C=C1SCC1Cl
Reaction energy: -19 kcal/mol

Reactant: C#CC(Cl)CS
Product: SCC1C=C1Cl
Reaction energy: 19 kcal/mol